Calculated start, saddle point and product (gas phase, electronic energies; ±0.4 kcal/mol)

COCCC(=C=O)COC → C=C(C=O)CCOC.C=O (loss of formaldehyde)

Start (Å)
C 0.1 -0.7 -1.4
C -0.1 -1.5 -0.2
C -0.9 -0.7 -2.4
O -1.7 -0.7 -3.2
C 1.3 0.2 -1.6
O 1.3 1.4 -0.8
C 0.3 2.3 -1.2
C -0.4 -0.6 1.1
O -0.4 -1.5 2.2
C -0.7 -0.8 3.4
H -0.9 -2.2 -0.3
H 0.9 -2.0 0.0
H 2.2 -0.3 -1.4
H 1.3 0.5 -2.7
H -0.7 1.9 -1.1
H 0.5 2.7 -2.3
H 0.4 3.2 -0.6
H -1.3 -0.1 0.9
H 0.4 0.1 1.2
H -1.6 -0.3 3.3
H 0.1 -0.0 3.5
H -0.7 -1.5 4.2

Saddle point (Å), 51.7 kcal/mol above the start
C 0.2 -0.6 -1.4
C 0.0 -1.5 -0.1
C -0.9 0.0 -1.9
O -2.0 -0.1 -2.3
C 1.4 -0.1 -1.7
O 1.4 1.7 -0.9
C 0.4 2.3 -1.5
C -0.3 -0.6 1.1
O -0.4 -1.5 2.2
C -0.8 -0.8 3.4
H -0.8 -2.2 -0.3
H 0.9 -2.0 0.0
H 2.3 -0.5 -1.3
H 1.6 0.4 -2.7
H -0.5 1.3 -1.8
H 0.5 2.7 -2.5
H -0.3 2.9 -0.8
H -1.3 -0.1 0.9
H 0.5 0.1 1.2
H -1.7 -0.3 3.3
H -0.0 -0.0 3.6
H -0.8 -1.5 4.2

Product (Å), 1.9 kcal/mol from the start
C 0.7 -0.6 -1.5
C 0.2 -1.5 -0.4
C -0.2 0.2 -2.2
O -1.4 0.3 -2.0
C 2.0 -0.7 -1.9
O 0.2 2.7 -0.6
C -1.0 2.9 -0.4
C -0.0 -0.7 0.9
O -0.4 -1.5 1.9
C -0.7 -0.8 3.1
H -0.7 -2.0 -0.6
H 0.9 -2.3 -0.1
H 2.7 -1.3 -1.5
H 2.3 -0.0 -2.8
H 0.2 0.9 -3.0
H -1.8 2.2 -0.8
H -1.4 3.8 0.2
H -0.8 0.1 0.7
H 0.9 -0.1 1.2
H -1.5 -0.2 3.0
H 0.2 -0.3 3.5
H -1.0 -1.6 3.9

Changing bonds at start, saddle and product (Å; atoms numbered as listed): C5-O6 1.42, 1.97, 4.07; C7-H15 1.09, 1.33, 3.51; C3-H15 2.91, 1.40, 1.10


C=C(C)C(=O)C(=O)O → C=C(C)C1(O)OC1=O

Start (Å)
C 1.4 -0.4 -1.4
C 0.3 -0.4 -0.6
C -0.8 -1.3 -0.7
C 0.4 0.7 0.5
O 1.4 1.4 0.7
C -0.9 1.1 1.3
O -2.0 0.5 1.2
O -0.7 2.0 2.1
H 2.2 0.3 -1.3
H 1.5 -1.2 -2.1
H -0.6 -2.0 -1.5
H -1.7 -0.8 -0.9
H -1.0 -1.8 0.2
H 0.3 2.3 2.0

Saddle point (Å), 31.1 kcal/mol above the start
C 1.3 -0.3 -1.3
C 0.3 -0.3 -0.5
C -0.8 -1.4 -0.5
C 0.2 0.8 0.5
O 1.0 1.7 0.4
C -1.0 1.0 1.4
O -2.0 1.0 0.7
O -0.7 1.2 2.6
H 2.1 0.4 -1.2
H 1.5 -1.1 -2.0
H -0.5 -2.2 -1.2
H -1.7 -0.9 -0.9
H -1.0 -1.7 0.5
H 0.9 2.2 1.3

Product (Å), 27.8 kcal/mol from the start
C 1.3 -0.4 -1.3
C 0.2 -0.3 -0.5
C -0.8 -1.4 -0.4
C 0.1 0.9 0.4
O 0.9 1.9 0.2
C -0.8 0.8 1.6
O -1.5 1.3 0.5
O -1.0 0.7 2.7
H 2.1 0.4 -1.3
H 1.5 -1.2 -1.9
H -0.5 -2.2 -1.1
H -1.8 -1.0 -0.8
H -1.0 -1.7 0.6
H 0.9 2.5 0.9

Bond lengths, start to saddle to product (Å; atoms in order): O8-H14 0.97, 2.38, 3.18; C4-O7 2.44, 2.15, 1.61; O5-H14 1.94, 0.97, 0.96


COC(=O)C(=O)C(=O)CC(C)=O → C=C(O)C(=O)C(=O)OC.C=C=O (loss of ketene)

Start (Å)
O -1.3 -1.3 -1.3
C -0.9 -0.4 -0.8
C 0.6 -0.1 -0.7
O 1.0 1.0 -0.6
C -1.7 0.7 -0.1
O -1.7 0.9 1.1
O -2.5 1.4 -0.9
C -3.4 2.3 -0.3
C 1.5 -1.3 -0.8
C 1.9 -1.7 0.7
C 3.0 -1.0 1.3
O 1.3 -2.6 1.2
H -2.8 3.0 0.2
H -4.1 1.8 0.3
H -3.9 2.8 -1.1
H 1.0 -2.2 -1.2
H 2.4 -1.1 -1.3
H 4.0 -1.2 0.8
H 2.8 0.1 1.2
H 3.1 -1.2 2.4

Saddle point (Å), 54.0 kcal/mol above the start
O -1.5 -1.4 -1.6
C -0.8 -0.6 -1.0
C 0.7 -0.4 -0.9
O 1.1 0.7 -0.5
C -1.6 0.5 -0.1
O -1.6 0.4 1.1
O -2.2 1.4 -0.8
C -2.9 2.4 -0.0
C 1.4 -1.5 -1.2
C 1.9 -1.7 1.2
C 2.6 -0.5 1.2
O 1.4 -2.7 1.5
H -2.2 2.8 0.7
H -3.8 1.9 0.4
H -3.2 3.1 -0.7
H 0.9 -2.5 -1.5
H 2.5 -1.4 -1.4
H 3.5 -0.6 0.8
H 1.9 0.3 0.4
H 2.5 -0.1 2.3

Product (Å), 29.1 kcal/mol from the start
O -1.8 -1.3 -1.9
C -1.3 -0.6 -1.0
C 0.2 -0.8 -0.7
O 0.6 0.2 0.1
C -2.0 0.4 -0.2
O -2.4 0.2 0.9
O -2.2 1.5 -0.9
C -3.0 2.5 -0.2
C 0.9 -1.9 -1.2
C 3.3 -1.5 1.7
C 3.5 -0.2 1.4
O 3.1 -2.6 2.0
H -2.5 2.8 0.7
H -4.0 2.1 0.1
H -3.1 3.3 -0.9
H 0.4 -2.6 -1.8
H 1.9 -2.0 -0.9
H 4.2 -0.0 0.5
H 1.6 -0.0 0.4
H 3.2 0.6 2.0

Bond lengths, start to saddle to product (Å; atoms in order): C9-C10 1.53, 2.44, 3.78; C11-H19 1.09, 1.29, 2.22; O4-H19 2.65, 1.30, 0.97